Computed reactions and barriers (gas phase, no zero-point energy; products apart; closed-shell steps only; machine-learned potential)

CCO[C@@H](C)[N:1](C)[C@@H:2](C)[NH2:3] → CCOC(C)[NH:1]C.C[CH:2]=[NH:3] (fragmentation): broken N1-C2, N3-H4; formed N1-H4; reaction energy 0.61 ± 0.03 eV, barrier 2.52 ± 0.03 eV

CCO[C@@H:1]([CH3:2])[N:3](C)[C@@H](C)N → CC(N)[NH:3]C.CCO[CH:1]=[CH2:2] (fragmentation): broken C1-N3, C2-H4; formed N3-H4; reaction energy 0.84 ± 0.03 eV, barrier 2.99 ± 0.03 eV

CCO[C@@H:1](C)[N:2](C)[C@@H:3](C)N → CCO/[C:1](C)=[N:2]/C.C[CH2:3]N (fragmentation): broken C1-H4, N2-C3; formed C3-H4; reaction energy 0.21 ± 0.03 eV, barrier 3.45 ± 0.09 eV

CCO[C@@H](C)[N:1]([CH3:2])[C@@H:3](C)[NH2:4] → CCOC(C)/[N:1]=[CH:3]/C.[CH3:2][NH2:4] (loss of methylamine): broken N1-C2, C3-N4; formed C2-N4; reaction energy 0.56 ± 0.03 eV, barrier 3.94 ± 0.03 eV

C#CC(=C)C(=[CH2:1])[NH2:2] → C#CC(=C)C([CH3:1])=[NH:2] ([1,3] hydrogen shift): broken N2-H3; formed C1-H3; reaction energy -0.18 ± 0.02 eV, barrier 2.83 ± 0.02 eV

NCC(=C1C[CH2:2]1)[SH:1] → NCC(C1=[CH:2]C1)=[S:1].[H:3][H:4] (loss of hydrogen): broken S1-H3, C2-H4; formed H3-H4; reaction energy 2.07 ± 0.02 eV, barrier 3.08 ± 0.02 eV

N=N[C:3]#C/C=C1/CC[P:2]1[CH3:1] → N=N[C:3](=C=CC1=[P:2]CC1)[CH3:1] ([1,5] shift of a group): broken C1-P2; formed C1-C3; reaction energy -0.40 ± 0.03 eV, barrier 2.56 ± 0.03 eV

CP1CC/C1=[CH:1]/C#CN=[NH:2] → CP1CCC1=[C:1]=C=C=N[NH2:2] ([1,5] hydrogen shift): broken C1-H3; formed N2-H3; reaction energy 0.22 ± 0.03 eV, barrier 2.84 ± 0.03 eV